Isomers by computed energy, kJ/mol (gas phase, no zero-point energy; best shapes found)

S/N=C1/OBNO1 < S/N=C1\OBNO1 < [O-]C1=N[SH+]BNO1 < BNOC(=O)N=S
0, 1 ± 9, 173 ± 9, 219 ± 9

NC(=O)NC(=O)Cl < [NH2+]=CO/N=C(\[O-])Cl < [NH2+]=CO/N=C(/[O-])Cl < NC1ON1C(=O)Cl
0, 315 ± 2, 323 ± 2, 326 ± 2

O=NO/C=C\CO < O=[N+]([O-])/C=C\CO < [O-]/[N+](O)=C/C=C/O < O=[N+]([O-])CC1CO1 < [O-][N+]1=CC(CO)O1 < [O-]/[N+](O)=C/C1CO1 < [O-][N+](O)=C=CCO
0, 2 ± 2, 11 ± 2, 42 ± 2, 74 ± 2, 96 ± 2, 159 ± 2

C=C1OC(=N)C(CC)=C1C < CC/C(C#N)=C(\C)C(C)=O < C/C=C(C#N)\C(C)=C(/C)O < C=C(O)/C(C)=C(\C#N)CC < CC[C@H](C#N)[C@]1(C)CC1=O
0, 15 ± 3, 45 ± 3, 59 ± 3, 125 ± 3